Loss of hydrogen chloride, calculated (electronic energies, gas phase; products apart; closed-shell steps only; machine-learned potential, ±0.6 kcal/mol)

barrier, reaction energy in kcal/mol
ClCC1COCCO1>>C=C1COCCO1.Cl  67.9  +16.7
C[C@@](Cl)(CF)[C@@H](Cl)CF>>C/C(=C\F)C(Cl)CF.Cl  58.2  +17.8
CCC(=O)C(O)(Cl)C1=CNC1>>CCC(=O)C(=O)C1=CNC1.Cl  19.9  +6.0
CO[C@@H](C)[C@](N)(Cl)CS>>COC(C)/C(N)=C/S.Cl  24.5  +14.6
[SiH3]C1=C(CCl)CCC1>>C=C1CCC=C1[SiH3].Cl  56.3  +14.3
CC(F)(Cl)C=C=C=N>>C=C(F)C=C=C=N.Cl  52.4  +17.1
F[C@@H](Cl)[C@@H]1BCON1>>Cl.F/C=C1/BCON1  54.3  +11.8